Computed reactions, easiest found (gas phase, electronic energies; products apart, ions in contact; ±0.6 kcal/mol)

From CNC1(Cl)CN=C1N

| product | reaction energy (kcal/mol) | barrier (kcal/mol) | kind |
|---|---|---|---|
| C/[NH+]=C1\CN=C1N.[Cl-] | 1.9 | 17.2 | dissociation |
| C=N/C(N)=C(/Cl)NC | 4.7 | 38.9 | ring opening |
| CNC1=CN=C1N.Cl | 49.7 | 51.3 | loss of hydrogen chloride |
| CNC1(Cl)CNC1=N | 0.8 | 64.1 | [1,3] hydrogen shift |
| C=N.NC1=C(Cl)CN1 | 36.0 | 66.8 |  |
| CNC(Cl)CN=C=N | -5.6 | 91.0 |  |

From CN1C=C(F)C1(N)Br

| product | reaction energy (kcal/mol) | barrier (kcal/mol) | kind |
|---|---|---|---|
| C/N=C/C(F)=C(/N)Br | -19.0 | 19.9 | ring opening |
| Br.CN1C=C(F)C1=N | 12.4 | 20.1 | loss of hydrogen bromide |
| C/N=C/C(F)=C(\N)Br | -24.6 | 23.9 | ring opening |
| CN1C(N)=C(F)C1Br | -4.9 | 26.7 | [1,3] shift of a group |
| CN(/C=C/F)C(=N)Br | -20.5 | 43.5 |  |
| C[NH+]1C=C(F)C1=N.[Br-] | 21.6 | 46.2 | loss of bromide |
| CN1C(=N)[C@@H](F)[C@H]1Br | -24.6 | 63.6 |  |